OCC(F)(F)F with 6 partners: lowest calculated barriers found (electronic energies, gas phase; reactants and products apart; closed-shell steps only; ±0.7 kcal/mol)

barrier and reaction energy in kcal/mol
silane → FC(F)(F)CO[SiH3].[H][H]   39.7   -15.3
phosphaethene → CPOCC(F)(F)F   28.9   -34.2
trimethylphosphine → C.CP(C)OCC(F)(F)F   70.2   -9.9
methyl vinyl ether → COC(C)OCC(F)(F)F   41.0   -19.2
2-methoxybutadiene → C=C(CCOCC(F)(F)F)OC   54.3   -12.8
acetic acid → CC(O)(O)OCC(F)(F)F   37.7   +1.9